Reactions found by calculation (gas phase, no zero-point energy; closed-shell steps only; machine-learned potential)

C1[C:2]2(N=N[CH2:1]O2)[O:3]1 → C([c:2]1nn[cH:1]o1)[OH:3] (rearrangement): broken C1–H4, C2–O3; formed O3–H4; energy change -36 ± 1 kcal/mol; activation energy 56 ± 1 kcal/mol

C1OC12N=[N:2][CH2:1]O2 → C1OC12[N-][NH+:2]=[CH:1]O2 ([1,2] hydrogen shift): broken C1–H3; formed N2–H3; energy change +18 ± 1 kcal/mol; activation energy 59 ± 1 kcal/mol

C1N=N[C:1]2([CH2:2][O:3]2)[O:4]1 → C1N=N[C:1](=[O:3])[CH2:2][O:4]1 (rearrangement): broken C1–O4, C2–O3; formed C2–O4; energy change -9 ± 1 kcal/mol; activation energy 60 ± 2 kcal/mol

N1=N[C:2]2(O[CH2:1]1)O[CH2:3]2 → n1n[c:2](O[CH3:3])o[cH:1]1 (rearrangement): broken C1–H4, C2–C3; formed C3–H4; energy change -32 ± 1 kcal/mol; activation energy 63 ± 1 kcal/mol